Computed reactions, easiest found (electronic energies, gas phase; relative to the pair in contact; ±0.8 kcal/mol)

Start: C=[N+]([O-])[O-].CS(=O)(=O)CN=C=O

| product | barrier (kcal/mol) | reaction energy (kcal/mol) | kind |
|---|---|---|---|
| CS(=O)(=O)C/N=C(/[O-])C[N+](=O)[O-] | 8.3 | -8.9 | addition |